Easiest calculated reactions found for CSC(=O)CCl, by partner (gas phase, no zero-point energy; relative to the pair in contact; products in contact; machine-learned potential)

| partner | products | barrier (kcal/mol) | reaction energy (kcal/mol) |
|---|---|---|---|
| cyanide | CSC([O-])(C#N)CCl | 3.5 ± 0.6 | -8.4 ± 0.6 |
| methanethiolate | CS.CS/C([O-])=C/Cl | 6.2 ± 0.6 | +2.3 ± 0.6 |
| bromide | CSC(=O)CBr.[Cl-] | 12.8 ± 0.5 | +5.5 ± 0.6 |
| cyanomethanide | CC#N.CS/C([O-])=C/Cl | 2.6 ± 0.6 | -21.2 ± 0.6 |
| nitronium | CS(=O)C(=O)CCl.N#[O+] | 13.1 ± 2.2 | -40.2 ± 2.1 |